Calculated start, saddle point and product (electronic energies, gas phase; ±3 kJ/mol)

N[C@@]1(CF)C[C@H]2C[C@]1(O)O2 → C=CCC(N)(CF)C(=O)O

Start (Å)
N -0.144 0.925 1.599
C -0.488 0.259 0.351
C -1.964 -0.082 0.498
F -2.502 -0.641 -0.643
C -0.147 1.097 -0.904
C 0.839 0.115 -1.554
C 1.748 -0.328 -0.403
C 0.399 -0.954 -0.005
O 0.226 -2.034 0.807
O 0.126 -1.154 -1.422
H -0.107 0.251 2.356
H 0.766 1.360 1.544
H -2.506 0.836 0.718
H -2.099 -0.792 1.314
H -1.016 1.253 -1.538
H 0.299 2.057 -0.649
H 1.203 0.309 -2.556
H 2.454 -1.090 -0.723
H 2.214 0.415 0.240
H 0.804 -2.741 0.506

Saddle point (Å), 177 kJ/mol above the start
N -0.156 0.863 1.588
C -0.482 0.245 0.315
C -1.975 -0.063 0.397
F -2.518 -0.363 -0.834
C -0.117 1.125 -0.904
C 0.998 0.324 -1.495
C 1.885 -0.170 -0.510
C 0.333 -1.034 -0.048
O 0.413 -1.884 1.020
O 0.057 -1.560 -1.201
H -0.279 0.181 2.329
H 0.818 1.134 1.620
H -2.485 0.819 0.784
H -2.146 -0.911 1.061
H -0.946 1.247 -1.592
H 0.233 2.102 -0.570
H 1.087 0.147 -2.556
H 2.647 -0.875 -0.812
H 2.163 0.492 0.301
H 0.571 -2.757 0.642

Product (Å), -115 kJ/mol from the start
N 0.307 0.026 1.498
C -0.505 -0.157 0.303
C -1.925 0.227 0.702
F -2.797 -0.017 -0.346
C -0.005 0.769 -0.808
C 1.421 0.524 -1.195
C 2.418 1.358 -0.895
C -0.530 -1.605 -0.185
O -0.863 -2.449 0.819
O -0.295 -1.989 -1.298
H 0.152 -0.725 2.157
H 1.288 0.034 1.251
H -1.952 1.289 0.943
H -2.255 -0.359 1.558
H -0.656 0.642 -1.672
H -0.112 1.791 -0.441
H 1.628 -0.388 -1.740
H 3.436 1.147 -1.191
H 2.236 2.277 -0.353
H -0.886 -3.334 0.433

Bond lengths, start to saddle to product (Å; atoms in order): C6–O10 1.46, 2.13, 3.04; C7–C8 1.54, 1.83, 4.24


C=NC(O)=C(C)C → C=C(C)/C(O)=N\C ([1,5] hydrogen shift)

Start (Å)
C 0.149 -2.295 0.748
N 1.102 -1.466 0.605
C 0.797 -0.093 0.557
O 1.601 0.621 1.403
C -0.078 0.523 -0.249
C -0.187 2.019 -0.242
C -0.942 -0.187 -1.249
H 0.381 -3.353 0.766
H -0.890 -1.987 0.860
H 2.268 0.009 1.726
H 0.522 2.475 0.440
H -0.015 2.416 -1.245
H -1.194 2.326 0.053
H -0.875 0.327 -2.209
H -1.995 -0.170 -0.957
H -0.653 -1.223 -1.404

Saddle point (Å), 129 kJ/mol above the start
C 0.005 -2.159 0.152
N 0.755 -1.307 0.890
C 0.465 -0.026 0.936
O 1.170 0.734 1.811
C -0.235 0.634 -0.087
C 0.219 2.009 -0.494
C -1.057 -0.139 -0.943
H 0.512 -3.078 -0.125
H -1.037 -2.301 0.420
H 1.778 0.128 2.251
H 1.228 2.220 -0.150
H 0.180 2.103 -1.580
H -0.437 2.774 -0.078
H -1.240 0.290 -1.925
H -1.938 -0.625 -0.541
H -0.378 -1.318 -0.936

Product (Å), -36 kJ/mol from the start
C 0.218 -2.232 0.112
N 0.478 -1.231 1.126
C 0.267 -0.001 0.914
O 0.583 0.886 1.895
C -0.275 0.697 -0.279
C 0.472 1.912 -0.742
C -1.395 0.263 -0.860
H 0.993 -2.993 0.176
H -0.735 -2.723 0.314
H 0.935 0.349 2.616
H 1.508 1.666 -0.974
H 0.004 2.327 -1.633
H 0.487 2.672 0.037
H -1.809 0.780 -1.714
H -1.930 -0.597 -0.485
H 0.190 -1.834 -0.903

Changing bonds at start, saddle and product (Å; atoms numbered as listed): C7–H16 1.09, 1.36, 2.63; C1–H16 2.53, 1.43, 1.09